Easiest reactions found, calculated (gas phase, no zero-point energy; reactants and products apart; closed-shell steps only; from a machine-learned potential)

product, barrier, reaction energy (kcal/mol)

Start: C/C=C(/O)CC(C)OC#N
C=CC/C(O)=C\C.N=C=O	35 ± 1	-2 ± 1
C/C=C1\CC(C)OC(=N)O1	50 ± 1	-13 ± 1
CCC(=O)CC(C)OC#N	62 ± 1	-11 ± 1
C[C@@H]1CC(=O)[C@@H](C)N[C]O1	69 ± 1	17 ± 1
CC#CCC(C)OC#N.O	84 ± 1	26 ± 1
CC(C)OC#N.CC=C=O	93 ± 1	17 ± 1

Start: C[C@@H](O)[C@](N)(O)CF
CC(O)C(=O)CF.N	39 ± 1	12 ± 1
CC(O)C(=N)CF.O	54 ± 1	14 ± 1
CC(O)CC(N)=O.F	71 ± 1	-15 ± 1
C=CC(N)(O)CF.O	73 ± 1	18 ± 1
CC=O.NC(O)CF	97 ± 1	19 ± 1
CC(CF)C(N)(O)O	100 ± 1	-6 ± 1

Start: C=C(N)CC(O)([SiH3])CN
C=C(N)CC(CN)[SiH2]O	53 ± 1	-42 ± 1
C=C(C)N.NCC(=O)[SiH3]	56 ± 1	15 ± 1
C=C(N)CC([OH2+])([SiH2-])CN	59 ± 1	56 ± 1
CC(=N)CC(O)([SiH3])CN	65 ± 1	-5 ± 1
C=C([NH3+])[CH-]C(O)([SiH3])CN	77 ± 1	53 ± 1
C=C(N)CC(O)[SiH3].C=N	78 ± 2	25 ± 1
C=C(N)CC(=O)[SiH3].CN	96 ± 1	17 ± 1

Start: CC[C@@H]1C(C)=NCC[C@@H]1C
C=C1NCC[C@H](C)[C@@H]1CC	65 ± 1	4 ± 1
CC/C=C(C)/N=C/CCC	94 ± 1	18 ± 1

Start: C/C(C(N)=C=O)=C(\Cl)C(C)C
CC(C)=C(Cl)/C(C)=C(/N)C=O	22 ± 1	-16 ± 1
C/C=C(Cl)/C(C)=C(/N)C(C)=O	55 ± 1	-17 ± 1

Start: O=CSC1CN1.SC1=CCSC1
O[C@@H](S[C@H]1CN1)[C@H]1CSCC1=S	22 ± 1	-13 ± 1
S=C1CSC[C@@H]1OCS[C@H]1CN1	42 ± 1	1 ± 1
S=C1CSC[C@@H]1OCS[C@@H]1CN1	43 ± 1	0 ± 1
O=CS[C@@H]1CN1[C@@H]1CSC[C@H]1S	74 ± 1	-22 ± 1

Start: C[SiH2][C@@](C)(O[C@H](C)F)C(=N)N
C=COC(C)([SiH2]C)C(=N)N.F	56 ± 1	22 ± 1
CC(O)F.C[SiH2]C1(C)NC1=N	62 ± 1	41 ± 1
C[SiH2][C-](C)[OH+]C(C)F.N#CN	91 ± 1	105 ± 1
C[SiH2][C@@H](C)O[C@H](C)F.N=C=N	104 ± 1	25 ± 1
C[SiH2][C@@H](C)O[C@H](C)F.N#CN	104 ± 1	22 ± 1

Start: CCOCN1N=CN1
CCOC/N=N/C=N	23 ± 1	-20 ± 1
C#N.CCOCN=N	43 ± 2	-11 ± 1
CCOC[N+]1=NC[N-]1	44 ± 1	12 ± 1